Lowest calculated barriers found (gas phase, electronic energies; reactants and products apart; closed-shell steps only)

O=C1CNNC1=O

| product | reaction energy (kcal/mol) | barrier (kcal/mol) |
|---|---|---|
| O=C1CNN=C1O | 0 ± 1 | 51 ± 1 |
| N=[NH+]/C=C(/[O-])C=O | 26 ± 1 | 66 ± 1 |
| C=NNC(=O)C=O | 6 ± 1 | 74 ± 1 |
| O=c1[nH][nH]cc1O | -8 ± 1 | 75 ± 1 |
| O=C1NN2CC12O | 33 ± 1 | 87 ± 1 |


C=C(C)OC#CN=S

| product | reaction energy (kcal/mol) | barrier (kcal/mol) |
|---|---|---|
| C[C@@]12C[C@]1(C#[N+][S-])O2 | -4 ± 1 | 26 ± 1 |
| C=C=C.O=C=CN=S | -4 ± 1 | 36 ± 2 |
| C=C1CC(N=S)[C]O1 | 5 ± 2 | 52 ± 2 |


OC1=C=N[C@@H]2CC[C@H]1CN2

| product | reaction energy (kcal/mol) | barrier (kcal/mol) |
|---|---|---|
| O=C1C=N[C@@H]2CC[C@H]1CN2 | -47 ± 1 | 28 ± 1 |
| O[C@]12C=N[C@@H]3CC[C@H]1[C@H]2N3 | -34 ± 1 | 55 ± 1 |
| [C-]#[N+][C@@H]1CC[C@H](C=O)CN1 | -33 ± 1 | 59 ± 1 |


C=C(C)[C@@](C)(S)[C@@H](O)CC

| product | reaction energy (kcal/mol) | barrier (kcal/mol) |
|---|---|---|
| CC(C)=C(C)S.CCC=O | 11 ± 1 | 44 ± 1 |
| CC[C@H](O)[C@]1(C)SC1(C)C | -6 ± 1 | 50 ± 1 |
| CC[C@@H]1OC(C)(C)[C@@]1(C)S | 2 ± 1 | 66 ± 1 |


C=C(N)C(=C)/C(NC)=C(\N)S

| product | reaction energy (kcal/mol) | barrier (kcal/mol) |
|---|---|---|
| C=C1N[C@@](NC)([C@@H](N)S)C1=C | 10 ± 1 | 50 ± 1 |


C/C=C\C=N\C.ClC1=C[C@@H]2S[C@H]12

| product | reaction energy (kcal/mol) | barrier (kcal/mol) |
|---|---|---|
| C=N[C@@H](/C=C\C)[C@@H]1[C@@H](Cl)[C@H]2S[C@H]21 | -35 ± 1 | 22 ± 1 |
| C=C[C@H](/C=N/C)[C@@]1(Cl)C[C@@H]2S[C@@H]21 | -36 ± 1 | 27 ± 1 |
| CN/C=C\[C@@H](C)[C@]12S[C@H]1C=C2Cl | -23 ± 1 | 40 ± 1 |


C[C@@H](F)OC(=N)[C@@H](C)OCO

| product | reaction energy (kcal/mol) | barrier (kcal/mol) |
|---|---|---|
| C=O.C[C@@H](F)OC(=N)[C@@H](C)O | 17 ± 1 | 50 ± 1 |
| C=CF.CC(OCO)C(N)=O | 14 ± 1 | 57 ± 1 |
| C=O.CC(F)OC=N.CC=O | 36 ± 1 | 77 ± 1 |
| C=CF.CC(OCO)C(=N)O | 24 ± 1 | 77 ± 1 |
| C[C@@H](F)O/C(=N/CO)[C@@H](C)O | 4 ± 1 | 88 ± 1 |
| C/C(OCO)=C(\N)OC(C)F | 16 ± 1 | 94 ± 1 |


NN[C@@]1(N)C[C@H]1S

| product | reaction energy (kcal/mol) | barrier (kcal/mol) |
|---|---|---|
| C=C/C(N)=N/N.S | -7 ± 1 | 34 ± 1 |
| N=C(CCS)NN | -21 ± 1 | 37 ± 1 |
| NN.N[C]CC=S | 50 ± 1 | 53 ± 1 |
| CC(N)(C=S)NN | -9 ± 1 | 58 ± 1 |


C=C(N)C1=NC1.O=C=C[SiH3]

| product | reaction energy (kcal/mol) | barrier (kcal/mol) |
|---|---|---|
| N=C(CC(=O)C[SiH3])C1=NC1 | -19 ± 1 | 29 ± 1 |
| N/C(C[SiH2]C=C=O)=C1\CN1 | -23 ± 1 | 36 ± 1 |
| C=C(N)C1=CN1C(=O)C[SiH3] | 7 ± 1 | 40 ± 1 |


CC[C@@](C)(O)[Si@H](C)SC

| product | reaction energy (kcal/mol) | barrier (kcal/mol) |
|---|---|---|
| CC[C@@H](C)[Si@](C)(O)SC | -45 ± 1 | 49 ± 1 |
| C=C(CC)[SiH](C)SC.O | 10 ± 1 | 64 ± 1 |
| C=S.CCC(C)(O)[SiH2]C | 51 ± 1 | 73 ± 1 |
| CC.CS[SiH](C)C(C)=O | 12 ± 1 | 86 ± 1 |
| C.CCC(=O)[SiH](C)SC | 10 ± 1 | 86 ± 1 |


O=C1C=CC([O-])(F)C=C1

| product | reaction energy (kcal/mol) | barrier (kcal/mol) |
|---|---|---|
| O=C1C=CC([O-])=CC1F | 4 ± 1 | 7 ± 1 |


CCC1(OC)C=CC=C1C

| product | reaction energy (kcal/mol) | barrier (kcal/mol) |
|---|---|---|
| CCC1(C)C=CC=C1OC | -4 ± 1 | 44 ± 1 |
| CCC1=CC=CC1(C)OC | 1 ± 1 | 45 ± 1 |
| CCC1C=CC(C)=C1OC | -1 ± 1 | 46 ± 1 |
| C=O.CCC1=CCC=C1C | 7 ± 1 | 46 ± 1 |
| CCC1=C(C)C=CC1OC | 1 ± 1 | 47 ± 1 |
| C=O.CCC1=C(C)CC=C1 | 8 ± 1 | 49 ± 1 |